Isomers by computed energy, kJ/mol (gas phase, no zero-point energy; best shapes found; from a machine-learned potential, ±1.9 kJ/mol)

C=C1CSC1C  0
C=CC(=C)CS  3
CC=C1CSC1  3
CCC12[CH-][S+]1C2  247

Cc1ccnn1C  0
CC1=NN=CC1C  73
CC1(C)C=CN=N1  98
CC12CC=NN1C2  157